Calculated reactions, lowest barriers found (gas phase, no zero-point energy; products apart; closed-shell steps only; from a machine-learned potential)

C=CC/C(=C/SC)C1CC1
* C=CCC(=C/SC)/C=C/C, barrier 60.6 ± 2.1 kcal/mol, ΔE -11.3 ± 0.7 kcal/mol
* C=CC.CSC#CC1CC1, barrier 66.6 ± 0.7 kcal/mol, ΔE +34.5 ± 0.7 kcal/mol
* CSC1CCCC1=C1CC1, barrier 72.4 ± 2.1 kcal/mol, ΔE -7.2 ± 0.7 kcal/mol
* C#C.C=C(CSC)C1CC1, barrier 72.6 ± 0.7 kcal/mol, ΔE +40.5 ± 0.7 kcal/mol
* C.C=CCC(C=S)=C1CC1, barrier 72.8 ± 2.1 kcal/mol, ΔE +22.5 ± 0.7 kcal/mol
* CSC1=C(C2CC2)CCC1, barrier 97.8 ± 0.7 kcal/mol, ΔE -19.7 ± 0.7 kcal/mol

---

C(=C\C1CC1)/c1ccncc1
* C=C/C=C\Cc1ccncc1, barrier 55.8 ± 2.1 kcal/mol, ΔE -6.2 ± 0.8 kcal/mol
* C1=CC2=C[C@H](C3CC3)[C@H]2C=N1, barrier 59.4 ± 0.8 kcal/mol, ΔE +45.0 ± 0.8 kcal/mol
* C=C(C)/C=C/c1ccncc1, barrier 71.3 ± 2.1 kcal/mol, ΔE -12.8 ± 0.8 kcal/mol

---

C=C(Cl)C1CC1
* C=C/C=C(\C)Cl, barrier 62.5 ± 2.0 kcal/mol, ΔE -10.9 ± 0.4 kcal/mol
* C=CCC(=C)Cl, barrier 63.1 ± 2.0 kcal/mol, ΔE -5.3 ± 0.4 kcal/mol
* C#CC1CC1.Cl, barrier 64.2 ± 0.5 kcal/mol, ΔE +30.8 ± 0.4 kcal/mol
* C=C(C)C(=C)Cl, barrier 72.1 ± 2.1 kcal/mol, ΔE -10.2 ± 0.4 kcal/mol
* C=C=CCCCl, barrier 74.5 ± 0.5 kcal/mol, ΔE +6.0 ± 0.4 kcal/mol
* C=C=C1CC1.Cl, barrier 76.8 ± 0.4 kcal/mol, ΔE +39.9 ± 0.4 kcal/mol
* C=C1CC1CCl, barrier 92.8 ± 0.5 kcal/mol, ΔE +11.2 ± 0.4 kcal/mol

---

FC(F)(F)OC=C(C1CC1)C1CC1
* C/C=C/C(=C\OC(F)(F)F)C1CC1, barrier 61.9 ± 2.2 kcal/mol, ΔE -11.2 ± 0.9 kcal/mol
* C/C=C/C(=C/OC(F)(F)F)C1CC1, barrier 65.9 ± 2.2 kcal/mol, ΔE -9.9 ± 0.9 kcal/mol

---

O=C(O)C/C(=C\CF)C1CC1
* OC1(O)CC1(/C=C\F)C1CC1, barrier 60.1 ± 0.8 kcal/mol, ΔE +37.2 ± 0.8 kcal/mol
* C=C/C=C(\CCF)CC(=O)O, barrier 60.8 ± 2.1 kcal/mol, ΔE -10.3 ± 0.8 kcal/mol
* C/C=C/C(=C/CF)CC(=O)O, barrier 63.2 ± 2.1 kcal/mol, ΔE -11.1 ± 0.8 kcal/mol
* C=CC/C(=C/CF)CC(=O)O, barrier 63.5 ± 2.1 kcal/mol, ΔE -4.2 ± 0.8 kcal/mol
* C=C/C(=C/C(=O)O)C1CC1.F, barrier 65.2 ± 0.8 kcal/mol, ΔE +9.0 ± 0.8 kcal/mol
* CC[C@H]1/C(=C\C(=O)O)[C@@H]1CF, barrier 72.5 ± 0.8 kcal/mol, ΔE +5.5 ± 0.8 kcal/mol
* C/C(=C\CF)C1CC1.O=C=O, barrier 74.0 ± 0.8 kcal/mol, ΔE -5.8 ± 0.8 kcal/mol
* O.O=C=C/C(=C\CF)C1CC1, barrier 75.6 ± 0.8 kcal/mol, ΔE +34.0 ± 0.8 kcal/mol

---

C=CC/C(=C\O)C1CC1
* C[C@H]1C[C@]1(C=O)C1CC1, barrier 30.2 ± 0.4 kcal/mol, ΔE -5.3 ± 0.4 kcal/mol
* C=C/C=C(\CO)CC=C, barrier 64.5 ± 2.0 kcal/mol, ΔE -4.4 ± 0.4 kcal/mol
* C=CCC(C=O)C1CC1, barrier 65.9 ± 0.4 kcal/mol, ΔE -6.5 ± 0.4 kcal/mol

---

CS/C(=C/c1ccco1)C1CC1
* C/C=C\C(=C/c1ccco1)SC, barrier 63.5 ± 2.2 kcal/mol, ΔE -7.6 ± 0.8 kcal/mol

---

O=[N+]([O-])/C=C\C1CC1
* [O-]/[N+](O)=C/C=C1CC1, barrier 44.3 ± 0.6 kcal/mol, ΔE +17.9 ± 0.6 kcal/mol
* [O-][N+]1=CC=CCCO1, barrier 52.6 ± 2.1 kcal/mol, ΔE -3.6 ± 0.6 kcal/mol
* O=NO/C=C\C1CC1, barrier 59.1 ± 0.6 kcal/mol, ΔE +0.2 ± 0.6 kcal/mol
* [O-][N+](O)=C=CC1CC1, barrier 64.1 ± 0.6 kcal/mol, ΔE +38.8 ± 0.6 kcal/mol
* [O-][N+]1=C[C@H]2C[C@H]2CO1, barrier 70.4 ± 2.1 kcal/mol, ΔE +4.0 ± 0.6 kcal/mol